Computed reactions, easiest found (gas phase, no zero-point energy; products apart; closed-shell steps only; machine-learned potential)

CN[C@]1(C#C[C@H](C)Cl)CN1C
1. C=NCC(=C=CC(C)Cl)NC; barrier 28.9 ± 0.8 kcal/mol   reaction energy -18.9 ± 0.8 kcal/mol
C=CSC(S)(Cl)C=N
1. CC=S.N=CC(=S)Cl; barrier 30.5 ± 0.6 kcal/mol   reaction energy +10.4 ± 0.6 kcal/mol
2. C=CSC(=S)C=N.Cl; barrier 32.0 ± 0.6 kcal/mol   reaction energy +0.7 ± 0.6 kcal/mol
3. S=CCN/C=C(\S)Cl; barrier 34.9 ± 0.6 kcal/mol   reaction energy -1.0 ± 0.6 kcal/mol
4. C=CS.N=CC(=S)Cl; barrier 38.0 ± 0.6 kcal/mol   reaction energy +13.2 ± 0.6 kcal/mol
5. C=C=S.N/C=C(\S)Cl; barrier 48.1 ± 0.6 kcal/mol   reaction energy +16.2 ± 0.6 kcal/mol
6. CC=S.N=C=C(S)Cl; barrier 62.9 ± 0.6 kcal/mol   reaction energy +25.9 ± 0.6 kcal/mol
C=C(C)C[C@H]1CC[C@H]1C
1. C=C.C=C(C)C/C=C\C; barrier 70.4 ± 2.0 kcal/mol   reaction energy +22.7 ± 0.4 kcal/mol
2. C=C(C)CC(=C)C(C)C; barrier 83.5 ± 2.0 kcal/mol   reaction energy -4.8 ± 0.4 kcal/mol
3. C[C@H]1C[C@H]2C[C@@H](C1)[C@H]2C; barrier 111.4 ± 0.4 kcal/mol   reaction energy -12.5 ± 0.4 kcal/mol
C[C@H]1CC[C@H](C)C1(O)S
1. C[C@H]1CC[C@H](C)C1=S.O; barrier 39.5 ± 0.6 kcal/mol   reaction energy +7.7 ± 0.6 kcal/mol
2. C[C@H]1CC[C@H](C)C1=O.S; barrier 47.3 ± 0.7 kcal/mol   reaction energy +5.7 ± 0.6 kcal/mol
3. CCCCC(C)C(O)=S; barrier 66.9 ± 0.6 kcal/mol   reaction energy +0.8 ± 0.6 kcal/mol
OC[C@]1(O)CO[C@@]12CCOC2
1. C=O.OC/C(O)=C1/CCOC1; barrier 63.8 ± 2.0 kcal/mol   reaction energy +13.2 ± 0.5 kcal/mol
2. C=C(O)CO.O=C1CCOC1; barrier 72.6 ± 0.4 kcal/mol   reaction energy +2.3 ± 0.5 kcal/mol
3. O=C(CO)COC1CCOC1; barrier 79.8 ± 0.4 kcal/mol   reaction energy -7.8 ± 0.5 kcal/mol
4. C=C[C@]1(CO)OC[C@@]1(O)CO; barrier 84.0 ± 0.5 kcal/mol   reaction energy +6.7 ± 0.5 kcal/mol
CCC(=O)/C(=C(\C)F)N(C)C
1. C=C(F)/C(=C(\O)CC)N(C)C; barrier 31.7 ± 0.8 kcal/mol   reaction energy +10.3 ± 0.8 kcal/mol
2. CCC1=C(N(C)C)C(C)(F)O1; barrier 42.6 ± 0.8 kcal/mol   reaction energy +15.6 ± 0.8 kcal/mol
3. C=NC.CCC(O)=C=C(C)F; barrier 84.1 ± 0.8 kcal/mol   reaction energy +40.0 ± 0.8 kcal/mol
CP[C@]1([C@@H](C)Br)C[C@H]1Br
1. C=C[C@](Br)(PC)[C@@H](C)Br; barrier 46.8 ± 2.1 kcal/mol   reaction energy -4.7 ± 0.6 kcal/mol
CC#C[C@]1(C)[C@@H](C)[C@@H]1N
1. CC=C=C(C)C(C)C=N; barrier 33.8 ± 0.6 kcal/mol   reaction energy -9.6 ± 0.6 kcal/mol